Computed reactant, transition state and product (electronic energies, gas phase; ±0.7 kcal/mol)

S=C1NC=C=CO1 → C#CC=O.N=C=S (retro-[4+2] cycloaddition)

Reactant (Å):
S 2.1 -1.6 0.9
C 0.8 -0.8 0.4
N 0.9 0.6 -0.0
C -0.1 1.1 -0.8
C -1.4 0.7 -0.4
C -1.5 -0.4 0.3
O -0.4 -1.3 0.3
H 1.8 0.9 -0.0
H 0.1 1.7 -1.6
H -2.3 -0.8 0.9

Transition state (Å), 34.6 kcal/mol above it:
S 2.1 -1.6 1.4
C 1.3 -0.4 0.8
N 0.8 0.7 0.5
C -0.2 1.1 -0.7
C -1.2 0.3 -1.0
C -1.3 -0.9 -0.3
O -0.4 -1.7 -0.2
H 1.2 1.5 1.0
H 0.2 2.0 -1.1
H -2.3 -1.2 0.1

Product (Å), at -4.3 kcal/mol:
S 3.3 -1.8 2.4
C 2.8 -0.4 2.1
N 2.3 0.7 1.9
C -1.2 1.4 -1.7
C -1.6 0.3 -1.4
C -2.2 -1.0 -1.1
O -1.5 -2.0 -1.0
H 2.4 1.6 2.3
H -0.9 2.3 -2.0
H -3.2 -1.1 -0.9

Bond lengths, start to saddle to product (Å; atoms in order): C2-O7 1.35, 2.33, 5.54; N3-C4 1.38, 1.62, 5.05


COC(C)(SCS)C(C)=O → CO[C@@]1(C)SCS[C@@]1(C)O

Reactant (Å):
C 0.9 -0.6 -2.4
O 1.0 -1.0 -1.0
C 0.1 -0.3 -0.1
C 0.0 1.2 -0.3
S -1.5 -1.2 -0.4
C -2.8 0.0 0.1
S -2.8 0.5 1.9
C 0.7 -0.6 1.3
C 2.1 -0.2 1.5
O 0.0 -1.2 2.1
H -0.1 -0.7 -2.7
H 1.3 0.4 -2.6
H 1.5 -1.3 -2.9
H 1.0 1.6 -0.3
H -0.4 1.4 -1.3
H -0.5 1.6 0.5
H -3.7 -0.5 -0.1
H -2.7 1.0 -0.5
H -2.3 -0.6 2.3
H 2.0 0.9 1.8
H 2.7 -0.2 0.6
H 2.5 -0.7 2.3

Transition state (Å), 37.2 kcal/mol above it:
C 1.1 -0.9 -2.3
O 1.0 -1.0 -0.9
C -0.0 -0.2 -0.2
C 0.0 1.2 -0.6
S -1.6 -1.0 -0.6
C -2.7 0.1 0.3
S -2.1 0.4 2.0
C 0.4 -0.5 1.2
C 1.6 0.2 1.7
O -0.1 -1.4 2.0
H 0.1 -1.0 -2.7
H 1.5 0.1 -2.5
H 1.8 -1.7 -2.6
H 1.1 1.6 -0.5
H -0.3 1.3 -1.6
H -0.6 1.8 0.0
H -3.7 -0.3 0.3
H -2.8 1.1 -0.3
H -1.2 -1.2 1.9
H 1.4 1.2 1.9
H 2.4 0.1 0.9
H 2.0 -0.3 2.6

Product (Å), at -12.2 kcal/mol:
C 1.1 -1.0 -2.2
O 0.9 -1.0 -0.8
C -0.1 -0.2 -0.3
C 0.1 1.3 -0.8
S -1.7 -0.9 -0.7
C -2.6 0.2 0.4
S -1.5 0.5 1.9
C 0.0 -0.3 1.3
C 1.2 0.4 1.9
O 0.1 -1.6 1.6
H 0.1 -1.2 -2.7
H 1.5 -0.1 -2.6
H 1.8 -1.9 -2.4
H 1.1 1.6 -0.6
H -0.1 1.3 -1.8
H -0.6 1.9 -0.2
H -3.5 -0.2 0.7
H -2.8 1.2 -0.0
H -0.6 -2.1 1.2
H 1.2 1.5 1.7
H 2.1 -0.0 1.4
H 1.2 0.2 2.9

Bond lengths, start to saddle to product (Å; atoms in order): S7-H19 1.34, 1.86, 2.88; S7-C8 3.69, 2.73, 1.84; O10-H19 2.42, 1.10, 0.96


CCOCN(N)CON → CCOCN(N)C=O.N (loss of ammonia)

Reactant (Å):
C 1.2 -2.5 2.5
C 0.4 -1.2 2.2
O 0.7 -0.8 0.9
C 0.0 0.4 0.6
N 0.2 0.6 -0.8
N -0.5 -0.3 -1.6
C -0.3 2.0 -1.2
O 0.1 2.3 -2.4
N -0.9 1.9 -3.4
H 0.8 -3.3 1.7
H 1.0 -2.9 3.5
H 2.2 -2.4 2.3
H -0.7 -1.4 2.4
H 0.7 -0.5 2.9
H -1.1 0.3 0.9
H 0.4 1.2 1.2
H -1.4 -0.5 -1.2
H 0.1 -1.2 -1.5
H 0.1 2.7 -0.5
H -1.4 2.0 -1.1
H -0.7 2.5 -4.2
H -0.7 1.0 -3.6

Transition state (Å), 58.5 kcal/mol above it:
C 1.3 -2.6 2.4
C 0.5 -1.3 2.2
O 0.7 -0.9 0.9
C 0.0 0.3 0.6
N 0.3 0.7 -0.8
N -0.3 -0.2 -1.8
C 0.2 2.1 -1.1
O 0.9 2.5 -2.1
N -1.9 2.1 -3.2
H 1.0 -3.4 1.7
H 1.1 -2.9 3.4
H 2.3 -2.4 2.3
H -0.6 -1.5 2.3
H 0.7 -0.5 2.9
H -1.1 0.1 0.7
H 0.3 1.1 1.2
H -1.2 -0.5 -1.4
H 0.3 -1.0 -1.9
H 0.3 2.7 -0.2
H -0.8 2.3 -1.5
H -2.8 1.7 -3.6
H -1.2 1.4 -3.4

Product (Å), at -51.0 kcal/mol:
C 1.7 -2.4 2.4
C 0.6 -1.3 2.4
O 0.7 -0.7 1.1
C -0.3 0.3 1.0
N -0.3 0.8 -0.4
N -0.8 -0.1 -1.4
C 0.5 1.8 -0.8
O 0.7 2.2 -1.9
N -1.5 2.0 -4.3
H 1.4 -3.2 1.7
H 1.6 -2.9 3.4
H 2.6 -2.1 2.2
H -0.4 -1.7 2.6
H 0.9 -0.6 3.1
H -1.3 -0.0 1.3
H 0.0 1.2 1.6
H -1.8 -0.2 -1.2
H -0.3 -1.0 -1.2
H 0.9 2.3 0.1
H -2.1 2.7 -4.0
H -2.0 1.2 -4.4
H -0.8 1.9 -3.6

Bond lengths, start to saddle to product (Å; atoms in order): C7-H20 1.10, 1.13, 4.19; O8-N9 1.44, 3.09, 3.20; N9-H20 2.35, 2.08, 1.01